Computed barriers and reaction energies (electronic energies, gas phase; ±0.7 kcal/mol)

C[C:1](C)=C(CO)/C(F)=N\[OH:2] → C[C:1]1(C)C(CO)=C(F)[N-][OH+:2]1 (ring closure (ring of 5)): formed C1–O2; barrier 47.7 kcal/mol; energy change 43.7 kcal/mol